Calculated reactions (gas phase, electronic energies; closed-shell steps only)

Reactions of CC(CC=O)c1ccc(C(F)(F)F)cc1

| product | barrier (kcal/mol) | kind |
|---|---|---|
| CC1=C2C=CC(C(F)(F)F)=C[C@H]2[C@@H](O)C1 | 70.3 ± 1.1 |  |
| C[C@H]1C[C@H]2O[C@@H]3C=C(C(F)(F)F)[C@H]2C=C13 | 83.5 ± 1.1 |  |
| CC(C)c1ccc(C(F)(F)F)cc1.[C-]#[O+] | 87.9 ± 1.1 | loss of carbon monoxide |

---

Reactions of O=CCC(C=O)CCF

| product | barrier (kcal/mol) | kind |
|---|---|---|
| O[C@H]1OC=C[C@H]1CCF | 44.2 ± 0.7 |  |
| OC1CC(CCF)=CO1 | 44.6 ± 0.7 |  |
| C=CC(C=O)CC=O.F | 65.1 ± 0.6 | loss of hydrogen fluoride |
| C=CF.O=CC/C=C/O | 67.5 ± 0.6 |  |
| O=C[C@H]1[C@H](O)[C@@H]1CCF | 74.4 ± 0.6 |  |
| C=C(C=O)CCF.C=O | 74.5 ± 0.6 | loss of formaldehyde |
| O=CC(/C=C\O)CCF | 75.1 ± 0.6 | [1,3] hydrogen shift |
| C=O.O=C/C=C/CCF | 81.7 ± 0.7 | loss of formaldehyde |

---

Reactions of O=CCC(Cl)CO

| product | barrier (kcal/mol) | kind |
|---|---|---|
| O[C@H]1C[C@H](Cl)CO1 | 37.5 ± 0.5 |  |
| Cl.O=C/C=C/CO | 59.2 ± 0.5 | loss of hydrogen chloride |
| Cl.O=CC/C=C/O | 60.9 ± 0.5 | loss of hydrogen chloride |
| C=CO.O/C=C/Cl | 67.1 ± 0.5 |  |
| O/C=C/C(Cl)CO | 68.8 ± 0.5 | [1,3] hydrogen shift |
| C=CO.O/C=C\Cl | 70.0 ± 0.5 |  |
| C=O.O=CCCCl | 99.4 ± 0.5 | loss of formaldehyde |

---

Reactions of CP(C)C(CC=O)CC(N)=O

| product | barrier (kcal/mol) | kind |
|---|---|---|
| CP(C)[C@H]1C=C(N)O[C@H](O)C1 | 39.9 ± 0.8 |  |
| CP(C)C(CC=O)CC(=N)O | 46.7 ± 0.8 | [1,3] hydrogen shift |
| C=CO.CP(C)/C=C\C(N)=O | 56.8 ± 0.8 |  |
| CP(C)C(/C=C(\N)O)CC=O | 71.2 ± 0.8 | [1,3] hydrogen shift |
| CP(C)C(C=C=O)CC=O.N | 79.9 ± 0.8 | loss of ammonia |
| CC(CC(=O)NC=O)P(C)C | 84.0 ± 0.8 |  |
| CC(CC=O)P(C)C.N=C=O | 87.9 ± 0.8 | loss of isocyanic acid |

---

Reactions of C#CC(C)CC=O

| product | barrier (kcal/mol) | kind |
|---|---|---|
| C=COC=C=CC | 51.2 ± 0.3 | [3,3] sigmatropic shift |
| C=C=CC.C=C=O | 67.2 ± 0.3 | loss of ketene |
| C#CC(C)/C=C/O | 70.2 ± 0.3 | [1,3] hydrogen shift |
| CC1=C=COCC1 | 71.2 ± 0.3 |  |
| CC1C=COC=C1 | 78.5 ± 0.4 |  |
| CC1=C=CC(O)C1 | 84.5 ± 0.3 |  |

---

Reactions of CC(CC=O)C[Si](C)(C)C

| product | barrier (kcal/mol) | kind |
|---|---|---|
| C/C=C\[Si](C)(C)C.C=CO | 55.5 ± 0.7 |  |
| CC(/C=C/O)C[Si](C)(C)C | 70.6 ± 0.7 | [1,3] hydrogen shift |
| CC(/C=C\O)C[Si](C)(C)C | 75.0 ± 0.7 | [1,3] hydrogen shift |
| C[C@H]1CCO[Si](C)(C)[C@H]1C | 80.4 ± 0.7 |  |
| CC(C)C[Si](C)(C)CC=O | 87.7 ± 0.7 |  |
| CC[Si](C)(C)C(C)CC=O | 120.4 ± 2.2 |  |

---

Reactions of CC(C)(C)CC(CC=O)C(N)=O

| product | barrier (kcal/mol) | kind |
|---|---|---|
| CC(C)(C)C[C@H]1C=CO[C@@]1(N)O | 43.7 ± 0.8 |  |
| CC(C)(C)C[C@H]1C[C@H](O)NC1=O | 48.2 ± 0.9 |  |
| CC(C)(C)CC1=C(N)OC(O)C1 | 49.9 ± 0.9 |  |
| CC(C)(C)CC(CC=O)C(=N)O | 52.2 ± 0.9 | [1,3] hydrogen shift |
| CC(C)(C)CC(/C=C/O)C(N)=O | 70.6 ± 0.8 | [1,3] hydrogen shift |
| CC(C)(C)C/C(CC=O)=C(/[NH3+])[O-] | 81.1 ± 0.8 | [1,3] hydrogen shift |
| CC(C)(C)CCCC=O.N=C=O | 93.5 ± 0.8 | loss of isocyanic acid |

---

Reactions of Nc1ccc(CCCC=O)cc1

| product | barrier (kcal/mol) | kind |
|---|---|---|
| N=C1C=CC(CCCC=O)=CC1 | 81.5 ± 0.8 | hydrogen shift |